Loss of hydrogen sulfide, calculated (electronic energies, gas phase; products apart; closed-shell steps only)

(barrier, reaction energy; kcal/mol)
C[C@@]1(S)CCC[C@H]1Cl → C=C1CCCC1Cl.S: 73.5 ± 0.6, +22.1 ± 0.6
COCN(C=O)CCS → C=CN(C=O)COC.S: 80.0 ± 0.7, +20.7 ± 0.6
C[C@@H]1CC[Si@@]1(C)S → C=[Si]1CCC1C.S: 79.9 ± 0.5, +70.9 ± 0.5
CC([SiH3])/C(O)=N/N(C)S → C=N/N=C(\O)C(C)[SiH3].S: 49.7 ± 2.1, +0.9 ± 0.6
CC(C)N(C)C(C)CS → C=C(C)N(C)C(C)C.S: 70.5 ± 0.7, +12.2 ± 0.6
CC(=C=C(N)S)CCC1CC1 → CC(=C=C=N)CCC1CC1.S: 56.5 ± 0.8, +24.3 ± 0.8